Loss of ammonia: 10 computed examples (gas phase, electronic energies; products apart; closed-shell steps only; machine-learned potential)

(reaction energy, barrier; kcal/mol)
C[C@@H](CS)[C@](C)(N)O | CC(=O)C(C)CS.N | +6 ± 1 | 42 ± 1
CC1(N)NNNN[SiH2]1 | CC1=NNNN[SiH2]1.N | +6 ± 1 | 64 ± 1
CC(N)([SiH3])C(N)=O | C=C([SiH3])C(N)=O.N | +16 ± 1 | 67 ± 1
C#C/C(CN)=C(\C)CC | C#CC(=C)C(=C)CC.N | +14 ± 1 | 72 ± 1
C[C@@H](CS)[C@](C)(N)O | C=C(O)C(C)CS.N | +18 ± 1 | 74 ± 1
C=NC1=N[C@@](N)(F)C[C@H]1C | C=NC1=NC(F)=CC1C.N | +27 ± 1 | 75 ± 1
CCCC1(N)CCC1 | CCCC1=CCC1.N | +18 ± 1 | 75 ± 1
NCC1=CCC1 | C=C1C=CC1.N | +15 ± 1 | 77 ± 1
CC(C)C(CN)NCS | C=C(NCS)C(C)C.N | +9 ± 1 | 78 ± 1
CCCC(C)(Cl)CN | CC1(Cl)CCCC1.N | -1 ± 1 | 107 ± 2